Computed reactions and barriers (gas phase, no zero-point energy; relative to separate molecules; machine-learned potential, ±4 kJ/mol)

C=N/[C:1](C)=C/[OH:2].CO[C:3](CBr)=[O:4]>>C=N[C@:1](C)(C=[O:2])[C@@:3](CBr)(OC)[OH:4]
broken O2–H5; formed C1–C3, H5–O4
Ea = 127 kJ/mol, ΔE = -7 kJ/mol

C/C(N=[CH2:1])=[CH:2]\O.COC(=O)[CH2:3]Br>>COC(=O)[CH:3](Br)[CH2:1]/N=C(/C)[CH2:2]O
broken C3–H4; formed C1–C3, C2–H4
Ea = 223 kJ/mol, ΔE = -85 kJ/mol